Substituent effects on [R]CC=C=O with formonitrile oxide (addition), calculated (gas phase, no zero-point energy; relative to separate molecules; lowest routes found; ±0.7 kcal/mol)

R = oxiranyl: C#[N+][O-].O=C=CCC1CO1 → O/N=C\OC#CCC1CO1

| R | barrier (kcal/mol) | reaction energy (kcal/mol) |
|---|---|---|
| acetamido | 53.0 | +10.4 |
| hydroxymethyl | 51.3 | +6.4 |
| isopropyl | 51.9 | +7.8 |
| 2-oxopropyl | 51.8 | +9.0 |
| vinyl | 52.5 | +9.2 |
| oxiranyl | 52.3 | +9.0 |